Isomers by computed energy, kcal/mol (electronic energies, gas phase; best shapes found; from a machine-learned potential)

| isomer | energy |
|---|---|
| NC/C(CC(F)=S)=N\N | 0.0 |
| NCC1=CC(F)SN1N | 7.8 ± 0.7 |
| N/C=C(\CC(F)[S-])N=[NH2+] | 39.5 ± 2.2 |

| isomer | energy |
|---|---|
| CC[C@]1(C)OCC[C@@H]1S | 0.0 |
| C=C[C@H](S)[C@@](C)(O)CC | 8.8 ± 0.6 |
| CC/C(C)=C(/S)CCO | 9.2 ± 0.6 |
| C/C=C(\C)C(S)CCO | 11.7 ± 0.7 |
| C=C(CC)C(S)CCO | 12.5 ± 0.6 |
| CCC(C)OCCC=S | 18.7 ± 0.6 |